Computed reactions and barriers (electronic energies, gas phase; products apart; closed-shell steps only; from a machine-learned potential, ±0.6 kcal/mol)

reactant: C[CH:3](C[CH:2]=[CH2:1])C(C=N)=[O:4]
product: C[C:3]1=C(C=N)[O:4][CH:2]([CH3:1])C1
bonds: broken C3–H5; formed C1–H5, C2–O4
barrier: 66 kcal/mol
reaction energy: -8 kcal/mol

reactant: CC([CH2:2]C=[CH2:1])[C:3](C=N)=[O:4]
product: C[C@H]1[CH:2]=C[CH2:1][O:4][C@@H:3]1C=N
bonds: broken C2–H5; formed C1–O4, C3–H5
barrier: 74 kcal/mol
reaction energy: 1 kcal/mol

reactant: C=CC[CH:1](C)C(C=N)=[O:2]
product: C=CC/[C:1](C)=C(/C=N)[OH:2]
bonds: broken C1–H3; formed O2–H3
barrier: 75 kcal/mol
reaction energy: 1 kcal/mol


reactant: N=[C:1]([SiH3:2])[CH:3](CS)[OH:4]
product: N=[C:1]=[CH:3]CS.[SiH3:2][OH:4]
bonds: broken C1–Si2, C3–O4; formed Si2–O4
barrier: 46 kcal/mol
reaction energy: 0 kcal/mol

reactant: N=[C:1](C(O)C[SH:3])[SiH3:2]
product: N=[CH:1]C(O)C[S:3][SiH3:2]
bonds: broken C1–Si2, S3–H4; formed C1–H4, Si2–S3
barrier: 63 kcal/mol
reaction energy: -16 kcal/mol

reactant: N=C([SiH3])[CH:1]([OH:2])[CH2:3]S
product: N=C([SiH3])/[CH:1]=[CH:3]/S.[OH2:2]
bonds: broken C1–O2, C3–H4; formed O2–H4
barrier: 66 kcal/mol
reaction energy: 12 kcal/mol

reactant: N=C([SiH3])[CH:1](O)[CH2:2][SH:3]
product: N=C([SiH3])[C:1](O)=[CH2:2].[SH2:3]
bonds: broken C1–H4, C2–S3; formed S3–H4
barrier: 73 kcal/mol
reaction energy: 12 kcal/mol

reactant: N=C([SiH3])[CH:1]([OH:2])[CH2:3]S
product: N=C([SiH3])[CH:1]=[O:2].S[CH3:3]
bonds: broken C1–C3, O2–H4; formed C3–H4
barrier: 92 kcal/mol
reaction energy: 17 kcal/mol

reactant: N=[C:1]([SiH3])[CH:2](CS)[OH:3]
product: N=[CH:1][SiH3].SC[CH:2]=[O:3]
bonds: broken C1–C2, O3–H4; formed C1–H4
barrier: 100 kcal/mol
reaction energy: 22 kcal/mol


reactant: C[C@H](O)[C@]1(O)[NH:1][C@@:2]1(C)[OH:3]
product: C[C@H](O)[C@](O)([NH2:1])[C:2](C)=[O:3]
bonds: broken N1–C2, O3–H4; formed N1–H4
barrier: 38 kcal/mol
reaction energy: -25 kcal/mol

reactant: C[C@@H](O)[C@@:1]1([OH:2])[NH:3][C@:4]1(C)[OH:5]
product: CC(O)[C:1](=[NH:3])[C:4](C)=[O:5].[OH2:2]
bonds: broken C1–O2, N3–C4, O5–H6; formed O2–H6
barrier: 42 kcal/mol
reaction energy: -9 kcal/mol

reactant: C[C@@H](O)[C@:1]1([OH:2])[C@@](C)(O)[NH:3]1
product: C[C@@H](O)[C:1]1=[N:3][C@]1(C)O.[OH2:2]
bonds: broken C1–O2, N3–H4; formed O2–H4
barrier: 67 kcal/mol
reaction energy: 22 kcal/mol

reactant: C[C@@H](O)[C@@]1(O)N[C@:1]1([CH3:2])[OH:3]
product: C[C@@H](O)[C@@]1(O)N[C:1]1=[CH2:2].[OH2:3]
bonds: broken C1–O3, C2–H4; formed O3–H4
barrier: 84 kcal/mol
reaction energy: 28 kcal/mol


reactant: CNC#[C:1][CH:2](C(C)C)[NH:3]C
product: CC(C)/[CH:2]=[N:3]/C.CNC#[CH:1]
bonds: broken C1–C2, N3–H4; formed C1–H4
barrier: 72 kcal/mol
reaction energy: 18 kcal/mol

reactant: CNC#C[CH:1]([NH:2]C)[CH:3](C)C
product: CNC#C[CH:1]=[C:3](C)C.C[NH2:2]
bonds: broken C1–N2, C3–H4; formed N2–H4
barrier: 74 kcal/mol
reaction energy: 13 kcal/mol

reactant: CC(C)C([C:3]#[C:2][NH:1]C)[NH:4]C
product: CC(C)C1[C-:3](/[CH:2]=[N:1]\C)[NH+:4]1C
bonds: broken N1–H5; formed C2–H5, C3–N4
barrier: 74 kcal/mol
reaction energy: 31 kcal/mol

reactant: CNC#C[CH:1]([NH:2]C)[CH:3](C)C
product: CNC#C/[CH:1]=[N:2]\C.C[CH2:3]C
bonds: broken C1–C3, N2–H4; formed C3–H4
barrier: 104 kcal/mol
reaction energy: 15 kcal/mol

reactant: CNC#C[CH:1]([NH:2]C)[CH:3](C)C
product: CNC#C/[CH:1]=[N:2]/C.C[CH2:3]C
bonds: broken C1–C3, N2–H4; formed C3–H4
barrier: 105 kcal/mol
reaction energy: 16 kcal/mol